Addition, calculated (electronic energies, gas phase; relative to separate molecules; machine-learned potential)

(barrier; kcal/mol)
- C=C(F)N=C=O.N=c1cc[nH]s1 → CC(F)(N=C=O)n1ccc(=N)s1: 53 ± 2
- C/C=C/CS.N#COC(=N)Cl → CC(/C=C/S)C(=N)OC(=N)Cl: 28 ± 1
- C#CC1=CCC1.OC1=CNC1 → C=C(C1=CCC1)C1(O)C=NC1: 27 ± 1
- NC#CSCS.NC/C(S)=C/F → N/C=C(\SCS)C(F)C(=S)CN: 23 ± 1
- N=NC1=CC1.[BH2-]1C=CC=[O+]1 → N=NC1=CC1[O+]1[BH2-]C=CC1: 44 ± 1
- C=C(CO)CP.ClPC1CC1 → CC(CO)(CP)P(Cl)C1CC1: 30 ± 1